Ring closure (ring of 6), calculated (electronic energies, gas phase; closed-shell steps only; ±3 kJ/mol)

(reaction energy, barrier; kJ/mol)
- CC#CC(C)=C=C=S → CC1=C=C(C)SC#C1: 134, 149
- C/C=C(\Br)C(C)=C=C=C=N → CC1=C(Br)C(C)C(=N)C#C1: 41, 154
- C/C=C/C(=C=C=S)OC → COC1=CC(C)SC#C1: 142, 168
- C=C=C=C(S)C1=CSCC=C1 → SC1=C2C=CCSC2CC#C1: 81, 182
- COc1ccc(C(C)[O-])cc1 → COC12C=C[C-](C=C1)C(C)O2: 255, 313